Calculated barriers (gas phase, electronic energies; relative to separate molecules; closed-shell steps only; from a machine-learned potential)

CC(=O)O/C=C\N(C)C.CNC
* C.CN(C)/C=C\OC(=O)N(C)C, barrier 299 ± 4 kJ/mol
* CN[C@@H](OC(C)=O)[C@H](C)N(C)C, barrier 350 ± 9 kJ/mol

C#N.O=C=CCC(=O)O
* N=COC(=O)CC=C=O, barrier 101 ± 3 kJ/mol
* N=CC(=O)/C=C/C(=O)O, barrier 164 ± 3 kJ/mol
* C=NC(=O)/C=C/C(=O)O, barrier 176 ± 3 kJ/mol